Computed reactions, easiest found (electronic energies, gas phase; products apart; closed-shell steps only; from a machine-learned potential)

From NCC1(OC(=O)Br)CNC1

| product | barrier (kcal/mol) | reaction energy (kcal/mol) | kind |
|---|---|---|---|
| NC=C1CNC1.O=C(O)Br | 48.1 ± 0.7 | 17.3 ± 0.7 |  |
| NCC1=CNC1.O=C(O)Br | 51.6 ± 0.7 | 21.4 ± 0.7 |  |
| NCC12CN(C1)C(O)(Br)O2 | 64.3 ± 0.7 | 16.4 ± 0.7 |  |
| C=N.O=C(Br)OC1CNC1 | 107.0 ± 0.8 | 24.7 ± 0.7 |  |

From C=NC/C(C)=C/ON

| product | barrier (kcal/mol) | reaction energy (kcal/mol) | kind |
|---|---|---|---|
| C#N.C=C(C)CON | 46.0 ± 0.6 | 3.6 ± 0.6 | loss of hydrogen cyanide |
| C=C1CNCC1ON | 63.3 ± 2.1 | -9.9 ± 0.6 |  |

From C=C1CCC(O)C(Cl)(Cl)C1

| product | barrier (kcal/mol) | reaction energy (kcal/mol) | kind |
|---|---|---|---|
| C=C1CCC(O)=C(Cl)C1.Cl | 56.6 ± 0.7 | 12.1 ± 0.7 | loss of hydrogen chloride |
| C=C1CC=CC(Cl)(Cl)C1.O | 78.6 ± 0.7 | 16.1 ± 0.7 | loss of water |
| C=C(CCC=O)CC(Cl)Cl | 93.9 ± 0.7 | 16.8 ± 0.7 |  |
| C=C(CC)CC(Cl)(Cl)C=O | 97.3 ± 0.7 | 19.0 ± 0.7 |  |